Computed reactions and their energies (electronic energies, gas phase; products apart; closed-shell steps only; machine-learned potential, ±0.6 kcal/mol)

reactant: CC1=C(Br)[NH:1]N(C)[CH2:2]1
product: Cc1c(Br)[n:1]n(C)[cH:2]1.[H:3][H:4]
bonds: broken N1–H3, C2–H4; formed H3–H4
reaction energy: -5.4 kcal/mol

reactant: CC1=[C:1]([Br:2])[NH:3]N(C)C1
product: CC1=[C:1]=[N:3]N(C)C1.[BrH:2]
bonds: broken C1–Br2, N3–H4; formed Br2–H4
reaction energy: 62.5 kcal/mol

reactant: CN1C[C:1](C)=[C:2]([Br:3])[NH:4]1
product: CN1C[C:1](C)([Br:3])[CH:2]=[N:4]1
bonds: broken C2–Br3, N4–H5; formed C1–Br3, C2–H5
reaction energy: -15.2 kcal/mol

reactant: C[N:3]1CC([CH3:1])=C(Br)[NH:2]1
product: C[NH:3]CC(C(Br)=[NH:2])=[CH2:1]
bonds: broken C1–H4, N2–N3; formed N3–H4
reaction energy: -14.5 kcal/mol

* * *

reactant: C[Si:4](C)(C)[CH:3]1[CH2:1][O:2]1
product: C[Si:4](C)(C)[O:2][CH:3]=[CH2:1]
bonds: broken C1–O2, C3–Si4; formed O2–Si4
reaction energy: -42.0 kcal/mol

reactant: C[Si](C)(C)[CH:1]1[CH2:2][O:3]1
product: C[Si](C)(C)[CH2:1][CH:2]=[O:3]
bonds: broken C1–O3, C2–H4; formed C1–H4
reaction energy: -28.9 kcal/mol

reactant: C[Si](C)([CH3:1])[CH:2]1C[O:3]1
product: C[Si]1(C)[CH2:1][CH:2]1C[OH:3]
bonds: broken C1–H4, C2–O3; formed C1–C2, O3–H4
reaction energy: 4.9 kcal/mol